Computed reactant, transition state and product (gas phase, electronic energies; from a machine-learned potential, ±0.7 kcal/mol)

C=C1CC(Br)=C(C)/C1=N/OC → CCC1=C(N=O)C(C)=C(Br)C1 ([1,5] shift of a group)

Reactant (Å):
C -2.2 -0.1 -1.2
C -1.0 -0.6 -0.9
C -0.4 -1.9 -1.3
C 0.9 -2.0 -0.6
Br 2.1 -3.4 -0.9
C 1.2 -0.9 0.1
C 2.4 -0.6 1.0
C 0.0 -0.0 0.1
N 0.1 1.1 0.7
O -1.1 1.8 0.5
C -1.0 3.0 1.3
H -2.5 0.8 -0.8
H -2.8 -0.7 -1.9
H -1.0 -2.8 -1.1
H -0.3 -1.9 -2.4
H 2.9 0.3 0.6
H 3.1 -1.4 0.9
H 2.1 -0.4 2.0
H -0.1 3.6 1.0
H -0.9 2.8 2.4
H -1.9 3.6 1.2

Transition state (Å), 67.4 kcal/mol above it:
C -1.9 0.3 -0.9
C -0.6 -0.2 -0.6
C -0.2 -1.6 -0.8
C 1.3 -1.6 -0.4
Br 2.3 -3.1 -0.5
C 1.6 -0.3 -0.1
C 3.0 0.2 0.4
C 0.5 0.5 -0.1
N 0.4 1.7 0.5
O -0.8 2.3 0.4
C -2.4 1.2 1.2
H -2.1 1.3 -1.1
H -2.7 -0.4 -1.2
H -0.7 -2.3 -0.1
H -0.4 -2.0 -1.8
H 3.3 1.0 -0.2
H 3.7 -0.6 0.3
H 2.9 0.5 1.4
H -1.7 0.9 1.9
H -3.1 0.4 1.0
H -2.7 2.2 1.3

Product (Å), at 11.9 kcal/mol:
C -2.0 0.4 -0.6
C -0.6 -0.1 -0.4
C -0.1 -1.5 -0.6
C 1.3 -1.5 -0.3
Br 2.4 -3.0 -0.5
C 1.7 -0.2 0.1
C 3.1 0.2 0.5
C 0.5 0.6 0.0
N 0.6 2.0 0.3
O -0.4 2.6 0.4
C -2.7 0.6 0.8
H -2.0 1.3 -1.1
H -2.5 -0.4 -1.2
H -0.7 -2.2 -0.0
H -0.3 -1.8 -1.7
H 3.4 1.1 -0.2
H 3.8 -0.6 0.4
H 3.1 0.6 1.5
H -2.1 0.4 1.6
H -3.6 -0.1 0.8
H -3.1 1.6 0.8

Changing bonds at start, saddle and product (Å; atoms numbered as listed): O10–C11 1.42, 2.11, 3.06; C1–C11 4.22, 2.31, 1.55


C[C@@H]1C=C[C@@](C)([SiH3])C1 → CC1=CC=C(C)C1.[SiH4]

Reactant (Å):
C 2.1 1.5 -1.2
C 1.1 1.0 -0.1
C 1.5 -0.3 0.5
C 0.5 -1.2 0.7
C -0.8 -0.6 0.1
C -1.6 -1.6 -0.7
Si -1.8 0.1 1.6
C -0.2 0.6 -0.7
H 3.1 1.7 -0.7
H 2.3 0.7 -2.0
H 1.7 2.4 -1.7
H 1.0 1.7 0.6
H 2.6 -0.5 0.9
H 0.6 -2.1 1.2
H -1.9 -2.4 -0.1
H -1.0 -2.0 -1.5
H -2.5 -1.1 -1.1
H -2.0 -1.0 2.6
H -1.1 1.1 2.3
H -3.1 0.6 1.1
H -0.1 0.2 -1.7
H -0.9 1.5 -0.7

Transition state (Å), 51.7 kcal/mol above it:
C 1.9 1.9 -0.9
C 1.1 0.7 -0.4
C 1.7 -0.4 0.3
C 0.7 -1.4 0.5
C -0.5 -1.0 -0.2
C -1.7 -1.8 -0.4
Si -1.3 0.7 1.5
C -0.1 0.1 -1.1
H 2.6 2.1 -0.2
H 2.3 1.7 -1.9
H 1.2 2.7 -1.0
H 0.1 1.1 0.6
H 2.6 -0.4 0.8
H 0.7 -2.2 1.1
H -1.8 -2.5 0.4
H -1.6 -2.4 -1.3
H -2.6 -1.3 -0.5
H -2.1 -0.5 1.9
H -0.7 1.1 2.8
H -2.2 1.7 1.0
H 0.2 -0.4 -2.1
H -0.9 0.8 -1.4

Product (Å), at 19.2 kcal/mol:
C 2.1 1.6 -1.3
C 1.4 0.4 -0.7
C 1.7 -0.4 0.3
C 0.7 -1.4 0.5
C -0.3 -1.2 -0.4
C -1.5 -2.0 -0.6
Si -1.8 1.3 2.1
C 0.1 -0.1 -1.3
H 3.1 1.7 -0.7
H 2.4 1.4 -2.3
H 1.6 2.5 -1.2
H -0.6 1.5 1.2
H 2.6 -0.3 0.9
H 0.7 -2.2 1.3
H -1.6 -2.8 0.1
H -1.6 -2.4 -1.6
H -2.4 -1.4 -0.4
H -2.3 -0.1 2.0
H -1.4 1.6 3.5
H -2.9 2.2 1.7
H 0.2 -0.4 -2.3
H -0.7 0.7 -1.2

Bond lengths, start to saddle to product (Å; atoms in order): C2–H12 1.10, 1.51, 2.98; C5–Si7 1.89, 2.45, 3.85; Si7–H12 3.42, 1.67, 1.47